Retro-[2+2] cycloaddition, calculated (gas phase, no zero-point energy; products apart, ions in contact; closed-shell steps only)

(barrier, reaction energy; kcal/mol)
CCO[C@H]1C[C@H]([SiH3])O1>>C=COCC.O=C[SiH3]  54.3 ± 0.6  16.4 ± 0.6
NC#CC1CN=C1N>>C=CC#CN.N#CN  72.6 ± 0.6  8.0 ± 0.6
CO[C@]1(O)OC[C@H]1C>>C=CC.COC(=O)O  54.1 ± 0.3  -12.3 ± 0.3
C[C@H]1OC[C@@]1(F)/C(Br)=C/O>>C=C(F)/C(Br)=C/O.CC=O  67.7 ± 0.7  6.9 ± 0.7
[NH2+]=CC1CCC1>>C=C.C=CC=[NH2+]  47.4 ± 0.4  19.1 ± 0.4
C[C@H]1[C@H](CON)C[C@H]1C>>C/C=C/CON.C=CC  67.3 ± 2.1  21.9 ± 0.6